Computed activation energies (gas phase, no zero-point energy; closed-shell steps only; machine-learned potential)

{
  "reactant": "CC(C)[C@@H]1C[C@@H](N)P2C[C@H]2S1",
  "reactions_kcal_mol": [
    {
      "product": "CC(C)[C@H](CC=N)S[C@@H]1CP1",
      "barrier": 61.3,
      "error": 2.1
    },
    {
      "product": "CC(C)[C@H](C)S[C@@H]1CP1C=N",
      "barrier": 106.2,
      "error": 0.8
    }
  ]
}

* * *

{
  "reactant": "C[C@@H](C#C[C@H](CO)CS)CO",
  "reactions_kcal_mol": [
    {
      "product": "C=S.CC(C=C=CCO)CO",
      "barrier": 45.5,
      "error": 0.8
    },
    {
      "product": "C=O.CC(C=C=CCS)CO",
      "barrier": 49.5,
      "error": 0.8,
      "type": "loss of formaldehyde"
    },
    {
      "product": "C=O.CC=C=CC(CO)CS",
      "barrier": 49.5,
      "error": 0.8,
      "type": "loss of formaldehyde"
    },
    {
      "product": "C[C@@H](/C=C1/SC[C@H]1CO)CO",
      "barrier": 70.6,
      "error": 0.8
    },
    {
      "product": "C=C(C)C#CC(CO)CS.O",
      "barrier": 72.7,
      "error": 0.8,
      "type": "loss of water"
    },
    {
      "product": "C[C@@H](/C=C1/OC[C@@H]1CS)CO",
      "barrier": 80.2,
      "error": 0.8
    }
  ]
}

* * *

{
  "reactant": "CCC(C)(Cl)C(C)=C=O",
  "reactions_kcal_mol": [
    {
      "product": "CC(=C=O)C(C)(C)CCl",
      "barrier": 63.1,
      "error": 0.6
    },
    {
      "product": "CC[C@@]1(Cl)C[C@]1(C)C=O",
      "barrier": 63.4,
      "error": 2.1
    },
    {
      "product": "C[C@@H]1C(=O)CC[C@]1(C)Cl",
      "barrier": 64.5,
      "error": 0.6
    },
    {
      "product": "CC[C@@]1(Cl)CC(=O)[C@@H]1C",
      "barrier": 76.3,
      "error": 0.6
    }
  ]
}

* * *

{
  "reactant": "CCNC(C)(C)SCO",
  "reactions_kcal_mol": [
    {
      "product": "C=C(C)NCC.OCS",
      "barrier": 38.3,
      "error": 0.6
    },
    {
      "product": "C=O.CCNC(C)(C)S",
      "barrier": 51.6,
      "error": 0.6,
      "type": "loss of formaldehyde"
    },
    {
      "product": "CC[NH+](CO)C(C)(C)[S-]",
      "barrier": 58.2,
      "error": 0.6,
      "type": "[1,3] shift of a group"
    }
  ]
}